Addition, calculated (gas phase, no zero-point energy; relative to separate molecules; closed-shell steps only; from a machine-learned potential)

(barrier, reaction energy; kcal/mol)
C/C(F)=C\Br.C=C1C=NC1C>>C=C(F)[C@H](Br)[C@]1(C)C=N[C@H]1C  35.6 ± 0.8  -26.7 ± 0.8
CCCC=N.N#COC1CN1>>CCC/C=N/C(=N)OC1CN1  35.9 ± 0.8  -27.4 ± 0.8
C=CCC(=S)S.O=CSC1CN1>>C=C/C=C(\S)S[C@H](O)S[C@H]1CN1  29.1 ± 0.8  -4.3 ± 0.8
C1=C2CCNC12.C=CCC1CS1>>C[C@H](C[C@@H]1CS1)N1CCC2=C[C@@H]21  49.0 ± 0.9  -22.8 ± 0.8
C=C=C(P)Cl.CC1=C(O)ON1O>>C=C(C(=P)Cl)[C@]1(O)ON(O)[C@H]1C  23.2 ± 0.9  -46.5 ± 0.8
CC1CCCC1.O=COC#CO>>O=COC([C]O)CC1CCCC1  45.6 ± 2.1  -20.4 ± 0.5
C/C(O)=C(/N)F.OC(=C=S)CF>>CC(=[OH+])C(N)(F)/C([S-])=C(\O)CF  8.8 ± 0.9  -11.8 ± 0.9
CC(=N)CCO.C[Si](C)(C)C=O>>CC(=N)CCOC(O)[Si](C)(C)C  40.2 ± 0.9  -11.8 ± 0.8
C/C(O)=C\Br.C=CNCCF>>CC(O)(CBr)C/C=N/CCF  32.9 ± 0.8  -27.9 ± 0.8
C#CPC.N=C/C(Cl)=C/O>>CP=C=CC(N)/C(Cl)=C/O  25.0 ± 0.7  -19.3 ± 0.7
CCc1ncoc1C.N#CC1=CC1F>>C=C1OC=N[C@]1(CC)C(=N)C1=C[C@H]1F  41.4 ± 1.0  3.4 ± 1.0
C=C1NC1C=O.COCN=C=O>>COCN([C]O)CC1=NC1C=O  68.8 ± 0.8  22.7 ± 0.8
C=CC/N=C/C.C=N[Si](C)(C)Cl>>C=C/C=N/C(C)N(C)[Si](C)(C)Cl  29.8 ± 0.8  -24.9 ± 0.8
CN1NC=C1N=O.N/C=C(\O)PCl>>CN1NC/C1=[N+](/[O-])C(N)C(=O)PCl  44.3 ± 2.2  -34.1 ± 0.9